Loss of ethanol, calculated (gas phase, no zero-point energy; products apart; closed-shell steps only; from a machine-learned potential, ±0.6 kcal/mol)

(barrier, reaction energy; kcal/mol)
CCOC(CO)NO | CCO.OC/C=N/O | 56 | 9
CCOC(CO)NO | CCO.O/C=C/NO | 81 | 21
CCO/C(O)=C(/C)NNC | CCO.CNNC(C)=C=O | 47 | 20
C=C(OCC)C(C)(Br)CCC | C#CC(C)(Br)CCC.CCO | 85 | 36
CCON(C)CCOC | C=NCCOC.CCO | 60 | -16
CCO/C(O)=C(/O)Cl | CCO.O=C=C(O)Cl | 46 | 26
CCO/C(O)=C(/C)S | CC(S)=C=O.CCO | 41 | 15
CCOC(CC)N=N | CCC=[N+]=[N-].CCO | 58 | 15
C=C(OC)C(O)OCC | C=C(C=O)OC.CCO | 44 | 12
CCOC(CO)NO | CCO.OC/C=N\O | 60 | 9
CCOC(C)CO | C/C=C/O.CCO | 76 | 16
CCOC1N=CCO1 | CCO.c1cocn1 | 59 | 3